Easiest reactions found, calculated (gas phase, no zero-point energy; products apart; closed-shell steps only; from a machine-learned potential)

Reactant: [SiH3]C1(CC=S)CC1
Product: C=CS.[SiH3]C1=CC1
Reaction energy: 46.5 ± 0.5 kcal/mol
Barrier: 59.0 ± 0.5 kcal/mol

Reactant: [SiH3]C1(CC=S)CC1
Product: [SiH3]C1(/C=C/S)CC1
Reaction energy: -0.3 ± 0.5 kcal/mol
Barrier: 59.5 ± 0.5 kcal/mol

Reactant: [SiH3]C1(CC=S)CC1
Product: [SiH3]C12C[CH-][SH+]C1C2
Reaction energy: 40.4 ± 0.5 kcal/mol
Barrier: 63.2 ± 0.5 kcal/mol

Reactant: [SiH3]C1(CC=S)CC1
Product: C/C=C(\[SiH3])CC=S
Reaction energy: -6.1 ± 0.5 kcal/mol
Barrier: 65.7 ± 2.1 kcal/mol

Reactant: [SiH3]C1(CC=S)CC1
Product: C=CC([SiH3])CC=S
Reaction energy: -4.1 ± 0.5 kcal/mol
Barrier: 65.9 ± 2.1 kcal/mol

Reactant: [SiH3]C1(CC=S)CC1
Product: CC/C([SiH3])=C\C=S
Reaction energy: -10.9 ± 0.5 kcal/mol
Barrier: 73.0 ± 2.1 kcal/mol

Reactant: [SiH3]C1(CC=S)CC1
Product: CC/C([SiH3])=C/C=S
Reaction energy: -11.0 ± 0.5 kcal/mol
Barrier: 73.1 ± 2.1 kcal/mol